Calculated reaction energies (electronic energies, gas phase; reactants and products apart; closed-shell steps only; machine-learned potential, ±0.5 kcal/mol)

C[C@@H](N)[C@H](N)CCF
- C=C[C@@H](N)[C@@H](C)N.F: ΔE 12.5 kcal/mol
- CC(N)/C=C/CF.N: ΔE 16.1 kcal/mol
- C=CC(N)CCF.N: ΔE 16.9 kcal/mol
- CC(N)C=N.CCF: ΔE 17.3 kcal/mol
- CCN.N=CCCF: ΔE 20.7 kcal/mol
- CC(CCF)C(N)N: ΔE -1.2 kcal/mol

* * *

CC#CC1CO1.[SiH4]
- C/C([SiH3])=C/C1CO1: ΔE -42.3 kcal/mol
- CC#CCCO[SiH3]: ΔE -65.8 kcal/mol
- C/C=C(\[SiH3])C1CO1: ΔE -42.3 kcal/mol
- C=CC#CC.O[SiH3]: ΔE -53.6 kcal/mol
- C/C=C(/[SiH3])C1CO1: ΔE -43.2 kcal/mol
- C/C([SiH3])=C\C1CO1: ΔE -41.7 kcal/mol
- CC#CC(C)O[SiH3]: ΔE -66.4 kcal/mol

* * *

C[C@@H]1N[C@H](C)S1
- C/C=[NH+]/C(C)[S-]: ΔE 17.5 kcal/mol
- C/C=[NH+]\C(C)[S-]: ΔE 18.5 kcal/mol